Computed activation energies (electronic energies, gas phase; from a machine-learned potential, ±0.6 kcal/mol)

reaction, barrier (kcal/mol)
CC[C@]12C[C@@]1(O)S2 >> C=C(O)C(=S)CC  26.8
CC[C@]12C[C@@]1(O)S2 >> C=C(CC)C(O)=S  34.9
CC[C@]12C[C@@]1(O)S2 >> CCC1(O)CC1=S  52.8